[R]C1=CC(=O)NC1=O with hydroxyborane (addition): computed barriers for 5 substituents R (gas phase, no zero-point energy; relative to separate molecules; closed-shell steps only; lowest routes found; machine-learned potential, ±3 kJ/mol)

R = hydroxy: BO.O=C1C=C(O)C(=O)N1 → O=C1CC(O)=C(OBO)N1

R,barrier relative to R = H / kJ/mol,reaction energy / kJ/mol
trimethylsilyl,0,-164
H,0,-167
chloro,1,-165
methylthio,18,-158
hydroxy,31,-126
(R = H: 255 kJ/mol)